Partners for C=C(C)C(C)=O: lowest computed barriers found (electronic energies, gas phase; relative to separate molecules; ±0.6 kcal/mol)

| partner | products | barrier (kcal/mol) | reaction energy (kcal/mol) |
|---|---|---|---|
| methyl vinyl ether | COC1CCC(C)=C(C)O1 | 21.6 | -28.9 |
| hydrazine | C=C(C)C(C)(O)NN | 30.0 | -10.0 |
| N,N-dimethylvinylamine | C=C(CCCN(C)C)C(C)=O | 33.7 | -17.0 |
| isoprene | C=CC(=C)CC(C)(O)C(=C)C | 36.4 | -5.8 |
| imidazole | C/C(O)=C(\C)Cc1cnc[nH]1 | 36.4 | -14.5 |